Calculated relative energies of isomers, kJ/mol (gas phase, electronic energies; best shapes found)

isomer,energy
C=[N+](CCN)[B-](F)(F)F,0
C[N+]1([B-](F)(F)F)CC1N,29 ± 3
NCCN(CF)B(F)F,74 ± 3

---

isomer,energy
O=CC1=CCOC1(F)C=S,0
O=C/C(=C(/F)C=S)C1CO1,114 ± 3
O=C=C(/C(F)=C\S)C1CO1,117 ± 3
O=C=C([C@@H]1CO1)[C@@]1(F)CS1,120 ± 3
O/C=C(/C(F)=C\[S-])C1C=[O+]1,328 ± 9

---

isomer,energy
C/C(C=O)=P\O,0
CC(=P)C(=O)O,16 ± 2
CC(=C=O)PO,22 ± 2
CC1=C(O)P1O,77 ± 2
CC#COPO,121 ± 2

---

isomer,energy
CC1=CC(=O)[C@@H](F)[C@H]1CO,0
CC1=CC(=O)C(F)CCO1,24 ± 3
CC#CC(=O)C(F)CCO,147 ± 3
C=C=C=C(O)C(F)CCO,222 ± 3